Computed reactant, transition state and product (gas phase, no zero-point energy; ±2 kJ/mol)

CP(C)CCC(=O)[O-] → CP(C)C/C=C(\[O-])O ([1,3] hydrogen shift)

18
reactant, positions in Å
C -0.06 -0.49 0.50
C 1.20 -0.09 1.25
C 1.93 -1.28 1.93
O 1.23 -2.29 2.16
O 3.13 -1.08 2.19
P -1.05 0.93 -0.09
C -2.29 0.04 -1.13
C 0.02 1.54 -1.45
H -0.68 -1.10 1.17
H 0.19 -1.14 -0.35
H 0.94 0.62 2.05
H 1.91 0.42 0.60
H -1.80 -0.66 -1.82
H -2.97 -0.53 -0.49
H -2.88 0.75 -1.70
H -0.53 2.26 -2.06
H 0.89 2.05 -1.03
H 0.37 0.72 -2.08

18
transition state, 220 kJ/mol above the reactant
C -0.11 0.28 0.76
C -0.34 -1.16 1.17
C 0.42 -1.61 2.40
O 0.69 -2.89 2.13
O 0.78 -0.99 3.39
P -0.96 0.66 -0.82
C -0.27 2.34 -1.15
C 0.10 -0.30 -1.98
H 0.96 0.47 0.63
H -0.47 1.00 1.50
H -1.40 -1.35 1.36
H 0.25 -2.53 1.06
H -0.69 3.05 -0.44
H 0.82 2.35 -1.06
H -0.54 2.67 -2.16
H 1.16 -0.03 -1.85
H -0.01 -1.35 -1.75
H -0.19 -0.11 -3.01

18
product, 97 kJ/mol relative to the reactant
C -0.51 0.35 0.92
C -0.59 -1.12 1.21
C 0.57 -1.87 1.25
O 0.40 -3.25 1.53
O 1.74 -1.51 1.08
P -0.87 0.74 -0.85
C -0.33 2.51 -0.92
C 0.60 -0.03 -1.62
H 0.50 0.70 1.14
H -1.22 0.94 1.52
H -1.56 -1.58 1.35
H -0.54 -3.38 1.66
H -1.02 3.13 -0.35
H 0.67 2.62 -0.50
H -0.33 2.87 -1.95
H 1.52 0.37 -1.21
H 0.58 -1.10 -1.40
H 0.58 0.11 -2.71

Changing bonds at start, saddle and product (Å; atoms numbered as listed): C2–H12 1.09, 1.49, 2.31; O4–H12 3.20, 1.21, 0.96